Calculated barriers (gas phase, no zero-point energy; relative to separate molecules; closed-shell steps only)

**CC#CC(C)(S)/C=C/C**
→ CC#C[C@]1(C)S[C@@H]1CC: barrier 231 ± 3 kJ/mol
→ C=C[C@H]1/C(=C/C)[C@]1(C)S: barrier 239 ± 3 kJ/mol
→ C=C=C1[C@H](CC)[C@]1(C)S: barrier 248 ± 3 kJ/mol
→ C/C=C/C1(C)S/C1=C/C: barrier 251 ± 3 kJ/mol
→ C#CC.CC=C=C(C)S: barrier 294 ± 3 kJ/mol
→ CC1=CC(C)=C(S)C1C: barrier 310 ± 3 kJ/mol


**FCC1CO1.Nc1ccccc1**
→ OCC(CF)Nc1ccccc1: barrier 206 ± 4 kJ/mol
→ N=C1C=CC=C[C@H]1[C@H](CO)CF: barrier 224 ± 4 kJ/mol
→ NC1([C@H]2O[C@H]2CF)C=CCC=C1: barrier 286 ± 4 kJ/mol  (addition)
→ NC1=C[C@H]([C@H]2O[C@@H]2CF)C=CC1: barrier 300 ± 4 kJ/mol  (addition)
→ NC1=CCC=C[C@H]1[C@]1(CF)CO1: barrier 303 ± 4 kJ/mol  (addition)
→ NC1([C@H](F)[C@H]2CO2)C=CCC=C1: barrier 305 ± 4 kJ/mol  (addition)
→ NC1=CCC=C[C@H]1[C@H]1O[C@@H]1CF: barrier 305 ± 4 kJ/mol  (addition)
→ NC1=CCC=C[C@H]1[C@@H](F)[C@H]1CO1: barrier 313 ± 4 kJ/mol  (addition)
→ N[C@@H]1C=C[C@@H]([C@H]2O[C@H]2CF)C=C1: barrier 325 ± 4 kJ/mol  (addition)


**CC(C)C1=C([C]N)C1**
→ CC(=C=C=N)C(C)C: barrier 152 ± 3 kJ/mol
→ CC(C)C1CC1=C=N: barrier 189 ± 2 kJ/mol  ([1,4] hydrogen shift)
→ CC(C)C1=C(C=N)C1: barrier 217 ± 2 kJ/mol  ([1,2] hydrogen shift)


**PC12BN1CCCC2**
→ PC12[BH2-][N+]1=CCCC2: barrier 123 ± 2 kJ/mol  (hydrogen shift)
→ BN1CCCC=C1P: barrier 164 ± 2 kJ/mol
→ BN1CCCCC1=P: barrier 197 ± 3 kJ/mol
→ PC1=[N+]2CCCC[BH-]12: barrier 217 ± 2 kJ/mol  ([1,2] shift of a group)
→ PC1BN=CCCC1: barrier 239 ± 2 kJ/mol
→ P[C@H]1C[C@@H]2BN1CC2: barrier 264 ± 2 kJ/mol


**C[Si]1(N)NC=C(Cl)C1(N)N**
→ C[Si-](N)N/C=C(/Cl)C(N)=[NH2+]: barrier 218 ± 3 kJ/mol  (ring opening)
→ C[Si]1(N)NC=C(Cl)C1=N.N: barrier 228 ± 3 kJ/mol  (loss of ammonia)
→ C[Si](N)(N/C=C/Cl)C(=N)N: barrier 270 ± 3 kJ/mol
→ C[Si@]1(N)NC[C@@]2(Cl)N[C@]21N: barrier 373 ± 3 kJ/mol


**C1O[C@H]1[C@H]1CO1.C=C/C=C/OC**
→ C/C=C\[C@@H](OC)[C@]1([C@H]2CO2)CO1: barrier 223 ± 3 kJ/mol  (addition)


**C=C/C=C\OC.OCCC1CO1**
→ C/C=C\[C@H](OC)[C@H]1O[C@H]1CCO: barrier 254 ± 2 kJ/mol  (addition)
→ C/C=C\[C@H](OC)[C@]1(CCO)CO1: barrier 264 ± 2 kJ/mol  (addition)


**C/N=C(/C#N)SC(C)Cl**
→ C=CS/C(C#N)=N\C.Cl: barrier 224 ± 3 kJ/mol  (loss of hydrogen chloride)
→ C=CCl.CNC(=S)C#N: barrier 236 ± 3 kJ/mol
→ CC(=S)Cl.CN=C=C=N: barrier 263 ± 3 kJ/mol
→ C=NC(=S)C#N.CCCl: barrier 281 ± 3 kJ/mol
→ C/N=C1/[C]NC(C)(Cl)S1: barrier 300 ± 3 kJ/mol
→ C/N=C1\SC(Cl)CC1=N: barrier 383 ± 9 kJ/mol


**Cc1ccc(C2CO2)cc1.c1c[nH]cn1**
→ CC1=C[C@H]2C([C@H]3CO3)=C[C@@H]1[C@@H]1NC=N[C@@H]12: barrier 176 ± 4 kJ/mol  ([4+2] cycloaddition)


**C/C(F)=C1\OC[SiH2]NC1C**
→ C/C(F)=C1\O[Si@H](C)N[C@H]1C: barrier 214 ± 3 kJ/mol
→ C/C=C(/OC[SiH]=N)C(C)F: barrier 300 ± 3 kJ/mol
→ C[C@H]1N2[SiH2]CO[C@]12[C@H](C)F: barrier 305 ± 3 kJ/mol
→ C=C=C1OC[SiH2]NC1C.F: barrier 330 ± 3 kJ/mol  (loss of hydrogen fluoride)
→ C=C/C(OC[SiH2]N)=C(/C)F: barrier 344 ± 3 kJ/mol
→ C/C=N/[SiH2]CO/C=C(/C)F: barrier 350 ± 9 kJ/mol


**CCC1=C=CNCO1**
→ C=[NH+]C=C=C([O-])CC: barrier 88 ± 2 kJ/mol  (ring opening)
→ C=O.CCC#CC=N: barrier 97 ± 2 kJ/mol  (retro-[4+2] cycloaddition)


**C=CC1CO1.COO**
→ COO[C@H](C)[C@H]1CO1: barrier 188 ± 1 kJ/mol  (addition)
→ C=CC(O)COOC: barrier 201 ± 1 kJ/mol
→ COOCCC1CO1: barrier 220 ± 1 kJ/mol  (addition)